Calculated relative energies of isomers, kcal/mol (gas phase, electronic energies; best shapes found; machine-learned potential, ±0.6 kcal/mol)

| isomer | energy |
|---|---|
| CC1(F)CCCC=N1 | 0 |
| CC/C=C\N=C(/C)F | 15 |
| C/C=C/C=N\C(C)F | 20 |
| C=C(F)/N=C/CCC | 21 |
| CC/C=C\N1CC1F | 45 |